Isomers, calculated energies in eV (electronic energies, gas phase; best shapes found; from a machine-learned potential)

CC(C)CC1C=CCO1 < C=CCC(C=O)C(C)C < C=CCO/C=C\C(C)C
0.00, 0.04 ± 0.02, 0.80 ± 0.02

N#CN(C#N)CCOC=O < N#C/N=C1/N=COCCO1 < N#CN=C=NC1OCCO1 < N#CN(C#N)C1OCCO1 ≈ N#C/N=C\N=C/OCC=O < N#C/N=C/N=C\OCC=O < N=C1N=C1N=C1OCCO1
0.00, 0.03 ± 0.03, 0.49 ± 0.03, 0.50 ± 0.03, 0.50 ± 0.03, 0.55 ± 0.03, 1.36 ± 0.03

CCC(=N)C(O)=S < CCC(=N)C(=O)S < CCC(=[NH2+])C(=O)[S-] < CCC1=NC1(O)S
0.00, 0.02 ± 0.02, 0.38 ± 0.02, 1.57 ± 0.02

CB(C)SC(C)S(C)=O < C[BH-](C)[S+]1CC1S(C)=O < [CH2-][S+](O)C1C[S+]1[BH-](C)C < C[BH-](C)[S+]1C[C-]1[S+](C)O < C[BH-](C)[S+]1[CH-]C1[S+](C)O
0.00, 1.89 ± 0.03, 3.27 ± 0.03, 3.39 ± 0.03, 4.72 ± 0.03

C=C(F)CCC=O < CC1C=C(F)CO1 < C=COCC(=C)F < C=C(F)[CH-]/[O+]=C\C
0.00, 0.19 ± 0.02, 0.87 ± 0.02, 2.50 ± 0.02

O=C1NNN1 < NNN=C=O < OC1=NNN1
0.00, 0.07 ± 0.02, 0.66 ± 0.02

O=C(Br)/C(O)=C\O < O=C(Br)C(=O)CO < O=C/C(O)=C(\O)Br
0.00, 0.10 ± 0.02, 0.34 ± 0.02

C=CC1=CC=C(N)C(F)C1=O < C=CC1(F)C=CC(N)=CC1=O < C=CC1=CCC(=N)C(F)C1=O < C=C[C@@H]1C=CC(=N)[C@@H](F)C1=O < C=C=C1C=C[C@@H](N)[C@@H](F)C1=O < C=CC(=C=O)/C=C\C(N)=C\F
0.00, 0.06 ± 0.03, 0.15 ± 0.03, 0.31 ± 0.03, 0.95 ± 0.03, 1.33 ± 0.03

C=C(CN)C(C)CCl < C[C@@H]1C[C@]1(CN)CCl < C[C@@H]1[C@@H](Cl)[C@@]1(C)CN < C[C@@H](CCl)[C@]1(C)CN1
0.00, 0.20 ± 0.02, 0.25 ± 0.02, 0.35 ± 0.02

CO[C@@H](C)C1=CCP(C)[C@@H]1Br < C=C/C(=C(/Br)PC)C(C)OC < CC/C=C(\C(=P)Br)C(C)OC
0.00, 1.14 ± 0.03, 1.20 ± 0.03